Computed reactions, easiest found (gas phase, no zero-point energy; relative to separate molecules; products apart, ions in contact; closed-shell steps only)

{
  "reactant": "BC1(P)CC1=N.[N-]1OC2[S+]3OC123",
  "reactions_kcal_mol": [
    {
      "product": "N=C1C[C@@]1(P)BOS[C@H]1C=NO1",
      "barrier": 8.5,
      "reaction_energy": -97.8,
      "error": 0.9
    }
  ]
}

* * *

{
  "reactant": "CC[C@@H](O)[C@@H](C)OC",
  "reactions_kcal_mol": [
    {
      "product": "C/C=C/C(C)OC.O",
      "barrier": 76.3,
      "reaction_energy": 14.2,
      "error": 0.3,
      "type": "loss of water"
    },
    {
      "product": "CC.COC(C)C=O",
      "barrier": 93.6,
      "reaction_energy": 17.0,
      "error": 0.3,
      "type": "loss of ethane"
    },
    {
      "product": "CCC=O.CCOC",
      "barrier": 93.7,
      "reaction_energy": 17.0,
      "error": 0.3
    }
  ]
}

* * *

{
  "reactant": "C/C(=C/N)CP.C[C@@H](Cl)[C@H](O)F",
  "reactions_kcal_mol": [
    {
      "product": "CC(C=N)CP.CC(Cl)C=O.F",
      "barrier": 26.9,
      "reaction_energy": 13.8,
      "error": 0.8,
      "type": "loss of hydrogen fluoride"
    }
  ]
}

* * *

{
  "reactant": "CS/C=C1\\CO1.N#CSC1CO1",
  "reactions_kcal_mol": [
    {
      "product": "C[S+]1C=C([O-])C1C(=N)SC1CO1",
      "barrier": 52.6,
      "reaction_energy": -18.2,
      "error": 0.9
    }
  ]
}

* * *

{
  "reactant": "BrC1=CCCC=NS1",
  "reactions_kcal_mol": [
    {
      "product": "S=C(Br)C1CCC=N1",
      "barrier": 46.6,
      "reaction_energy": -10.7,
      "error": 2.1,
      "type": "[1,3] shift of a group"
    },
    {
      "product": "BrC12CCC=CN1S2",
      "barrier": 67.4,
      "reaction_energy": 8.0,
      "error": 0.6
    },
    {
      "product": "BrC1C2CC=CN=S12",
      "barrier": 70.7,
      "reaction_energy": 29.4,
      "error": 2.1
    }
  ]
}

* * *

{
  "reactant": "CC1ON=CN1C",
  "reactions_kcal_mol": [
    {
      "product": "CC1ON[C]N1C",
      "barrier": 60.7,
      "reaction_energy": 24.6,
      "error": 0.5,
      "type": "[1,2] hydrogen shift"
    },
    {
      "product": "CC=O.CN=C=N",
      "barrier": 62.4,
      "reaction_energy": -10.2,
      "error": 0.6,
      "type": "loss of acetaldehyde"
    },
    {
      "product": "CC1=[N+](C)[CH-]NO1",
      "barrier": 72.4,
      "reaction_energy": 53.4,
      "error": 0.5,
      "type": "hydrogen shift"
    }
  ]
}

* * *

{
  "reactant": "BrC1=NC=NC1.C=C(Cl)CNC",
  "reactions_kcal_mol": [
    {
      "product": "CNC[C@@]1(Cl)C[C@@]2(Br)CN1C=N2",
      "barrier": 23.4,
      "reaction_energy": -12.8,
      "error": 0.8,
      "type": "[4+2] cycloaddition"
    },
    {
      "product": "CNC[C@@H](Cl)C[C@H]1N=CC(Br)=N1",
      "barrier": 31.9,
      "reaction_energy": -27.4,
      "error": 0.8,
      "type": "addition"
    },
    {
      "product": "CN/C=C(\\Cl)CC1N=C(Br)CN1",
      "barrier": 33.5,
      "reaction_energy": -21.4,
      "error": 0.8,
      "type": "addition"
    },
    {
      "product": "CN/C=C(\\Cl)CN1C=NCC1Br",
      "barrier": 35.8,
      "reaction_energy": -26.5,
      "error": 0.8,
      "type": "addition"
    },
    {
      "product": "CNC/C(Cl)=C\\C1(Br)CNC=N1",
      "barrier": 48.8,
      "reaction_energy": -20.2,
      "error": 0.8,
      "type": "addition"
    }
  ]
}

* * *

{
  "reactant": "C=C(C)C(C)(C)CCS",
  "reactions_kcal_mol": [
    {
      "product": "CC1(C)CCSC1(C)C",
      "barrier": 50.7,
      "reaction_energy": -19.7,
      "error": 2.1
    },
    {
      "product": "C=CS.CC(C)=C(C)C",
      "barrier": 56.1,
      "reaction_energy": 23.3,
      "error": 0.6
    },
    {
      "product": "CC1CSCCC1(C)C",
      "barrier": 62.8,
      "reaction_energy": -19.4,
      "error": 0.6
    },
    {
      "product": "C=C(C)C(C)(C)C.C=S",
      "barrier": 90.5,
      "reaction_energy": 26.5,
      "error": 0.6
    }
  ]
}

* * *

{
  "reactant": "C=C(C)C(O)(F)CN",
  "reactions_kcal_mol": [
    {
      "product": "C=C(C)C(=O)CN.F",
      "barrier": 42.4,
      "reaction_energy": 10.6,
      "error": 0.6,
      "type": "loss of hydrogen fluoride"
    },
    {
      "product": "C=C(C)/C(O)=C\\N.F",
      "barrier": 58.9,
      "reaction_energy": 21.2,
      "error": 0.6,
      "type": "loss of hydrogen fluoride"
    },
    {
      "product": "C=N.CC(C)=C(O)F",
      "barrier": 59.9,
      "reaction_energy": 30.2,
      "error": 0.6
    },
    {
      "product": "C=C(C)/C(F)=C/N.O",
      "barrier": 82.1,
      "reaction_energy": 17.1,
      "error": 0.6,
      "type": "loss of water"
    },
    {
      "product": "C=C(C)C(=O)F.CN",
      "barrier": 89.1,
      "reaction_energy": 8.9,
      "error": 0.6,
      "type": "loss of methylamine"
    }
  ]
}

* * *

{
  "reactant": "CNC1CN1.N/N=C(\\O)S",
  "reactions_kcal_mol": [
    {
      "product": "CNC1C[NH2+]1.N/N=C(\\O)[S-]",
      "barrier": -1.9,
      "reaction_energy": -6.2,
      "error": 0.7,
      "type": "hydrogen transfer between molecules"
    },
    {
      "product": "CN(/C(O)=N/N)C1CN1.S",
      "barrier": 38.7,
      "reaction_energy": -7.9,
      "error": 0.7
    }
  ]
}

* * *

{
  "reactant": "C=C(N)C(=O)O.OC1C/C1=C/Cl",
  "reactions_kcal_mol": [
    {
      "product": "C=C(N)C(=O)O[C@@H](Cl)[C@H]1C[C@@H]1O",
      "barrier": 34.1,
      "reaction_energy": -27.0,
      "error": 0.8,
      "type": "addition"
    },
    {
      "product": "N=C(C[C@@H](Cl)[C@H]1C[C@H]1O)C(=O)O",
      "barrier": 34.8,
      "reaction_energy": -35.4,
      "error": 0.9,
      "type": "addition"
    },
    {
      "product": "N=C(C[C@@H](Cl)[C@H]1C[C@@H]1O)C(=O)O",
      "barrier": 36.3,
      "reaction_energy": -35.2,
      "error": 0.8,
      "type": "addition"
    },
    {
      "product": "C=C(N)[C@@H](O)O[C@H](Cl)C1=C[C@H]1O",
      "barrier": 65.9,
      "reaction_energy": 20.8,
      "error": 0.8,
      "type": "addition"
    }
  ]
}

* * *

{
  "reactant": "CCC1(O)OCC1=S",
  "reactions_kcal_mol": [
    {
      "product": "CCC(=O)C(=S)CO",
      "barrier": 38.8,
      "reaction_energy": -14.4,
      "error": 0.6
    },
    {
      "product": "CC[C@@]12CO[C@]1(O)S2",
      "barrier": 44.2,
      "reaction_energy": 7.9,
      "error": 0.6
    },
    {
      "product": "CCC(=O)C(S)C=O",
      "barrier": 44.8,
      "reaction_energy": -20.6,
      "error": 0.6
    },
    {
      "product": "CC[C@@]1(O)S[C@H]1C=O",
      "barrier": 47.6,
      "reaction_energy": -12.7,
      "error": 0.6
    },
    {
      "product": "C/C=C(/O)C(=S)CO",
      "barrier": 49.5,
      "reaction_energy": -7.9,
      "error": 0.6
    },
    {
      "product": "CC[C@@]1(O)O[C@@H]2S[C@@H]21",
      "barrier": 49.9,
      "reaction_energy": -0.1,
      "error": 0.6
    },
    {
      "product": "C=C.OC1=C(S)CO1",
      "barrier": 55.5,
      "reaction_energy": 34.6,
      "error": 0.6,
      "type": "loss of ethylene"
    },
    {
      "product": "C/C=C(\\O)C(=S)CO",
      "barrier": 57.0,
      "reaction_energy": -7.8,
      "error": 0.6
    },
    {
      "product": "CC[C@@]12OC[C@]1(S)O2",
      "barrier": 57.3,
      "reaction_energy": 21.8,
      "error": 0.6
    },
    {
      "product": "CCC(=O)OCC=S",
      "barrier": 57.4,
      "reaction_energy": -22.7,
      "error": 0.6
    }
  ]
}